Calculated reactions, lowest barriers found (electronic energies, gas phase; reactants and products apart; closed-shell steps only; from a machine-learned potential)

reaction, barrier, reaction energy (kJ/mol)
C=C=O.Cc1o[nH]soc1F>>C[C@]12CC(=O)[C@@]1(F)OSNO2,111 ± 3,-111 ± 3
C=C=O.Cc1o[nH]soc1F>>C=C1ONSOC1(F)C(C)=O,180 ± 3,-102 ± 3
C=CC(Br)=C=S.CN1[C@H]2CN[C@H]21>>CN1[C@@H]2NC[C@@]21C/C=C(/Br)C=S,214 ± 4,-110 ± 4
C=CC(Br)=C=S.CN1[C@H]2CN[C@H]21>>C/C=C(/Br)C(=S)CN1[C@H]2CN[C@H]21,218 ± 9,-105 ± 4
CNC(F)=C(CO)CO>>C=C(CO)/C(F)=N/C.O,141 ± 3,-8 ± 3
CNC(F)=C(CO)CO>>CN=C=C(CO)CO.F,185 ± 3,77 ± 3
CNC(F)=C(CO)CO>>C=O.CN/C(F)=C\CO,279 ± 3,84 ± 3
CNC(F)=C(CO)CO>>CN[C@H](F)[C@@]1(CO)CO1,353 ± 3,27 ± 3
COC1(C)CCC(=O)S1>>C=C(CCC(O)=S)OC,233 ± 3,88 ± 3
COC1(C)CCC(=O)S1>>COC(C)(S)CC=C=O,292 ± 3,130 ± 3
COC1(C)CCC(=O)S1>>CC1(S)CCC(=O)CO1,337 ± 3,35 ± 3
COC1(C)CCC(=O)S1>>C=O.CC1CCC(=O)S1,351 ± 9,56 ± 3
COC1(C)CCC(=O)S1>>COC(=S)CCC(C)=O,360 ± 3,42 ± 3
COC1(C)CCC(=O)S1>>COC1CCC(=O)SC1,369 ± 3,32 ± 3
CCO/C=N/O.CC[C@H]1S[C@@H]1P>>CCO[C@H](NO)P[C@H]1S[C@@H]1CC,195 ± 4,-33 ± 4
CC1CSC=C(S)N1>>CC1CSC=C([S-])[NH2+]1,144 ± 2,76 ± 2
CC1CSC=C(S)N1>>CC1CSCC(=S)N1,174 ± 2,-52 ± 2
CC1CSC=C(S)N1>>C=CC.N=C(S)C=S,225 ± 2,147 ± 2
CC1CSC=C(S)N1>>CC1CSC=C([SH2+])[N-]1,281 ± 3,262 ± 2
CC1CSC=C(S)N1>>C/C=C/S/C=C(\N)S,312 ± 2,58 ± 2
CC1CSC=C(S)N1>>CC(C)/N=C(/S)C=S,372 ± 2,74 ± 2
CCC/C(O)=N\F>>CCCC(=O)NF,170 ± 2,-1 ± 2
CCC/C(O)=N\F>>C=C.C=C(O)NF,286 ± 2,183 ± 2
CCC/C(O)=N\F>>CCC/C(F)=N\O,320 ± 2,-23 ± 2
CCC/C(O)=N\F>>CCCF.N#CO,391 ± 2,-57 ± 2
BrC12CON1S2.C=N/C=C\SC>>C/N=C\[C@H](SC)[C@@H]1ON2S[C@]12Br,228 ± 4,-98 ± 4